Isomers by computed energy, kcal/mol (gas phase, no zero-point energy; best shapes found; from a machine-learned potential)

isomer,energy
C=C(C(=O)S)C(C)O,0.0
C=C(C(O)=S)C(C)O,2.5 ± 0.6
C[C@@H](O)[C@@]1(C)SC1=O,4.7 ± 0.6
C[C@@H]1O[C@@]1(C)C(O)=S,12.3 ± 0.6
CC(O)C1=C(O)SC1,15.3 ± 0.6

---

isomer,energy
C=C(PSC)C1=CCCOS1,0.0
CSPC1=CC(CCO)C1=S,4.1 ± 0.8
CSPC1=C2SOCCC2C1,10.3 ± 0.8

---

isomer,energy
C[C@@H]1CS[C@@H](S)[C@@H]1N,0.0
C[C@@H]1CS[C@]1(N)CS,8.0 ± 0.6
C[C@@H]1CS[C@@]1(N)CS,10.0 ± 0.6
CC(CS)/C(N)=C/S,10.7 ± 0.6
CC(CS)C(=N)CS,11.7 ± 0.6

---

isomer,energy
C/C=C\OC(=O)CC,0.0
C[C@H](C=O)[C@H](C)C=O,7.0 ± 0.3
C[C@H](O)[C@H]1CC=CO1,12.4 ± 0.3
C/C=C\OCC(C)=O,20.9 ± 0.3
C/C=C\OC(C)C=O,24.6 ± 0.3
C/C=C/OC(C)C=O,25.4 ± 0.3
C=CC(O)O/C=C\C,29.4 ± 0.3
C/C=C\O[C@@H]1O[C@H]1C,40.0 ± 0.3

---

isomer,energy
C[C@@]12C[C@]1(O)CC=N2,0.0
C=C1CC1(O)CC=N,29.1 ± 0.6
N[C@@H]1CC2=C[C@]2(O)C1,42.1 ± 0.6
C=CNCC1=C(O)C1,48.8 ± 0.6

---

isomer,energy
CCC1=C(C(C)=N)CCN1C,0.0
C=C(N)C1=C(CC)N(C)CC1,4.1 ± 0.8
CC[C@@H]1N(C)CC[C@@]12N=C2C,26.9 ± 0.8

---

isomer,energy
CC1=CN=C=C(F)C1=O,0.0
CC(=C=O)/C=N\C#CF,18.0 ± 0.7
CC12C=NC1=C(F)C2=O,30.9 ± 0.7
CC1=CN=C1C(F)=C=O,32.7 ± 0.7

---

isomer,energy
O=CC(=S)C(F)=S,0.0
O=C(C=S)C(F)=S,1.6 ± 0.5
FC(=S)[C@@]12O[C@@H]1S2,47.5 ± 0.5

---

isomer,energy
CC(C)Cc1ccco1,0.0
C=C=CC(=O)CC(C)C,26.0 ± 0.4
C#CCC(=O)CC(C)C,30.3 ± 0.4
C#C/C=C(\O)CC(C)C,32.3 ± 0.4
C#CC/C(O)=C/C(C)C,40.6 ± 0.4
CC(C)CC1C=C=CO1,72.1 ± 0.4

---

isomer,energy
CN[Si](C)(O)S,0.0
C[Si](C)(O)NS,19.6 ± 0.4
C[Si](C)([O-])[NH2+]S,56.9 ± 0.4